Calculated reaction energies (gas phase, electronic energies; products apart; closed-shell steps only; ±0.5 kcal/mol)

BCOC(C)/C(C)=C\C
* BCO/C=C(/C)C=C.C, ΔE 17 kcal/mol  (loss of methane)
* B=C.C/C=C(/C)C(C)O, ΔE 26 kcal/mol

---

C=CC(=C)C[SiH3]
* [SiH3]CC1=CCC1, ΔE 9 kcal/mol  (ring closure (ring of 4))
* C=CC1(C)C[SiH2]1, ΔE 12 kcal/mol
* C=C1CC[SiH2]C1, ΔE -20 kcal/mol
* C=C=CC.C=[SiH2], ΔE 57 kcal/mol

---

NCC(O)(Cl)C=O
* Cl.NCC(=O)C=O, ΔE 15 kcal/mol  (loss of hydrogen chloride)
* Cl.N/C=C(\O)C=O, ΔE 6 kcal/mol  (loss of hydrogen chloride)
* C=N.O/C=C(\O)Cl, ΔE 38 kcal/mol
* N/C=C(/Cl)C=O.O, ΔE 7 kcal/mol  (loss of water)
* O[C@@H]1NC[C@@]1(O)Cl, ΔE 13 kcal/mol